Calculated reaction energies (gas phase, no zero-point energy; products apart; closed-shell steps only; ±0.6 kcal/mol)

C1=C[NH:2]C(=[CH2:1])CN1>>C1=C[N:2]=C([CH3:1])CN1
broken N2–H3; formed C1–H3
energy change -6 kcal/mol

C1=C[NH:2]CC(=[CH2:1])N1>>C1=[N:2]CC([CH3:1])=[NH+][CH-]1
broken N2–H3; formed C1–H3
energy change +13 kcal/mol

C1=[CH:2]NCC(=[CH2:1])N1>>[CH-]1[NH+]=C2CN[CH:2]1[CH2:1]2
formed C1–C2
energy change +58 kcal/mol

C=[C:1]1[CH2:2][NH:3]C=C[NH:4]1>>C(C=[NH:4])=[NH:3].C=[C:1]=[CH2:2]
broken C1–N4, C2–N3
energy change +46 kcal/mol

---

CC[C@H]1N(C)[C@@H:2]([F:3])[CH2:1]1>>CCC1N(C)[CH:2]=[CH:1]1.[FH:3]
broken C1–H4, C2–F3; formed F3–H4
energy change +25 kcal/mol

CC[C@@H]1C[C@H:1](F)[N:2]1[CH3:3]>>CCC(C[CH2:1]F)[N:2]=[CH2:3]
broken C1–N2, C3–H4; formed C1–H4
energy change -2 kcal/mol

CC[C@H:1]1[CH2:2][C@@H:3](F)[N:4]1C>>CC/[CH:1]=[N:4]\C.F[CH:3]=[CH2:2]
broken C1–C2, C3–N4
energy change +25 kcal/mol